Hydrogen shift, carried by another molecule, calculated barrier and reaction energy (gas phase, electronic energies; reactants and products apart; from a machine-learned potential, ±0.7 kcal/mol)

(barrier, reaction energy; kcal/mol)
C#[N+][O-].CC(=N)C#N>>CC(=N)C#N.[C-]#[N+]O  54  +15
COCCC=N.c1cc[nH]c1>>C1=CCN=C1.COCCC=N  43  +15
CC(=N)C(N)=O.c1c[nH]cn1>>C1=NC=NC1.CC(=N)C(N)=O  52  +16
C=C(F)N(C)O.O=c1ocns1>>C=C(F)[NH+](C)[O-].O=c1ocns1  31  +24
C=CO.CC(=N)S(C)=O>>CC(=N)S(C)=O.CC=O  33  -9
CC(=N)S.CCO>>CC(N)=S.CCO  35  -10
CC1=C(NS)C1.N=C1C=C1>>CC1C/C1=N\S.N=C1C=C1  33  -16
C#[N+][O-].N#CCCC=N>>N#CCCC=N.[C-]#[N+]O  25  +15
C#[N+][O-].COC(=O)C(C)=N>>COC(=O)C(C)=N.[C-]#[N+]O  44  +15
C=CO.CC(C)(C)CC=N>>CC(C)(C)CC=N.CC=O  24  -9